Calculated relative energies of isomers, kcal/mol (gas phase, no zero-point energy; best shapes found; from a machine-learned potential, ±0.6 kcal/mol)

isomer,energy
CB(NC=O)C(C)=N,0.0
CB1NCON=C1C,32.4
C=C1NOCNB1C,46.0
[CH-]=C1[NH2+]OCNB1C,108.8